Isomers, calculated energies in kJ/mol (gas phase, electronic energies; best shapes found)

isomer,energy
N/C=C/C1=NCC1=O,0
C=NC(=C=O)/C=C/N,47 ± 2
C=NC1=C(O)C1C=N,197 ± 2

isomer,energy
C/N=N/S,0
CNN=S,1 ± 1
C=NNS,14 ± 1
C/N=[NH+]/[S-],33 ± 1

isomer,energy
NC=C=C[SiH2]C1=CCCC1,0
CCCC#C[SiH2]C=C=CN,82 ± 3
CCCC#C[SiH2]/C=C1/CN1,123 ± 3

isomer,energy
CC(C)C(Cl)(Cl)C=O,0
CC(C)=C(Cl)C(O)Cl,12 ± 2
C=C(C)[C@@H](Cl)[C@H](O)Cl,15 ± 2
CC(C)(O)/C(Cl)=C\Cl,39 ± 2

isomer,energy
C#CCC(=O)OC(=O)CCF,0
C#C/C=C(\O)OC(=O)CCF,44 ± 3
C#CCC(=O)O/C(O)=C/CF,68 ± 3
O=C1C=C=COC(CCF)O1,93 ± 3

isomer,energy
CP(C)CC(=O)OC(=O)C[SiH3],0
CP(C)CC(=O)O/C(O)=C/[SiH3],58 ± 3
CP(C)/C=C(\O)OC(=O)C[SiH3],62 ± 3

isomer,energy
BrC1C=CC[SiH2]1,0
BrC[C@@H]1[C@H]2C[Si@@H]12,118 ± 2
Br/C=C\C1C[SiH2]1,139 ± 2

isomer,energy
CC/C=C/C(=O)OC(C)=O,0
CC(=O)OC(=O)CC1CC1,38 ± 2
CC(=O)O/C(O)=C/C1CC1,100 ± 2
C=C(O)OC(=O)CC1CC1,115 ± 2

isomer,energy
C=CC1=NC(C)CN1,0
C=CCNC(=N)C=C,71 ± 2
C=C=C1NCC(C)N1,125 ± 2
C=C=C(N)NCC=C,178 ± 2
C=C[C-]1NCC(C)=[NH+]1,182 ± 2
C=C=C=NCC(C)N,199 ± 2

isomer,energy
O=C1C[C@@H](Cl)[C@](O)(COC(F)(F)F)O1,0
O=C(CCCl)OC(=O)COC(F)(F)F,29 ± 4
CC(Cl)C(=O)OC(=O)COC(F)(F)F,38 ± 4
O=C(CCCl)O/C(O)=C\OC(F)(F)F,98 ± 4